Loss of acetylene, calculated barrier and reaction energy (electronic energies, gas phase; products apart; closed-shell steps only; machine-learned potential, ±0.6 kcal/mol)

barrier, reaction energy in kcal/mol
C#CC(C)(CN)COC → C#C.C=C(CN)COC: 104.9, 28.6
C#C[C@@H](O)[C@@](CC)(N=C)NO → C#C.C=NC(C=O)(CC)NO: 81.9, 17.4
C=CCC(=C)C(=O)F → C#C.C=C(C)C(=O)F: 68.2, 36.9
C=CC(C)(F)C#CF → C#C.CC(F)=C=CF: 60.3, 24.7
C=C[C@@H]1N=C[C@H](C)O1 → C#C.CC1CN=CO1: 73.3, 32.4
C=CO/C(C)=N\CN → C#C.CC(=O)NCN: 68.4, 11.9